Calculated reactions (gas phase, electronic energies; products apart)

CCC(CC(CC)[CH3:3])=[C:1]=[S:2] → CCC1=[C:1]([SH:2])[CH2:3]C(CC)C1 (rearrangement): broken C3–H4; formed C1–C3, S2–H4; Ea = 54.2 ± 0.7 kcal/mol; ΔE -20.3 ± 0.7 kcal/mol

CCC(C)C[C:3](=C=[S:4])[CH2:2][CH3:1] → CCC(C)C[C:3]#C[SH:4].[CH2:1]=[CH2:2] (loss of ethylene): broken C1–H5, C2–C3; formed S4–H5; Ea = 56.7 ± 0.7 kcal/mol; ΔE 39.2 ± 0.7 kcal/mol

O=C=C(Br)C1=N[O:1][O:2]1 → O=C=C(Br)C(N=[O:1])=[O:2] (ring opening): broken O1–O2; Ea = 12.2 ± 2.1 kcal/mol; ΔE -51.2 ± 2.1 kcal/mol

C[C@@H](C[C@@H](C)[N:2]=[CH2:1])C[OH:3] → C[C@H]1C[C@@H](C)[NH:2][CH2:1][O:3]C1 (rearrangement): broken O3–H4; formed C1–O3, N2–H4; Ea = 48.0 ± 0.6 kcal/mol; ΔE -7.3 ± 0.6 kcal/mol

C=N[C@H](C)[CH2:1][C@H:2](C)[CH2:3]O → C=NC(C)/[CH:1]=[CH:2]/C.O[CH3:3] (loss of methanol): broken C1–H4, C2–C3; formed C3–H4; Ea = 88.9 ± 2.1 kcal/mol; ΔE 27.2 ± 0.6 kcal/mol

C[C@]1(Br)[CH2:1][C@:2]2(C)[O:3][C@H:4]12 → C[C@]1(Br)[CH2:1][C@H:4]1[C:2](C)=[O:3] (rearrangement): broken C1–C2, O3–C4; formed C1–C4; Ea = 49.9 ± 0.6 kcal/mol; ΔE -20.5 ± 0.6 kcal/mol

C[C@]12C[C@:2]([CH3:1])([Br:3])[C@H]1O2 → C[C@]12C[C:2](=[CH2:1])[C@H]1O2.[BrH:3] (loss of hydrogen bromide): broken C1–H4, C2–Br3; formed Br3–H4; Ea = 53.0 ± 0.6 kcal/mol; ΔE 26.3 ± 0.6 kcal/mol

C[C@]1(Br)C[C@@:1]2([CH3:2])[C@@H]1[O:3]2 → C[C@]1(Br)C[C:1](=[CH2:2])[C@@H]1[OH:3] (rearrangement): broken C1–O3, C2–H4; formed O3–H4; Ea = 60.5 ± 0.6 kcal/mol; ΔE -9.6 ± 0.6 kcal/mol

C[C@@]1(Br)[C@@H]2[C@:2](C)([CH2:1]1)[O:3]2 → C[C@@]1(Br)[C@@H]([OH:3])[C:2](C)=[CH:1]1 (rearrangement): broken C1–H4, C2–O3; formed O3–H4; Ea = 62.0 ± 0.6 kcal/mol; ΔE -11.0 ± 0.6 kcal/mol